Isomers, calculated energies in kcal/mol (gas phase, no zero-point energy; best shapes found)

C=C(C(C)=O)C(C)CCC=O < C=C(C(C)=O)C(C)C/C=C\O < C=C1[C@@H](C)CC=CO[C@@]1(C)O
0.0, 5.7 ± 0.4, 6.9 ± 0.4

---

CC(C)(Cl)C(=S)Cl < CC(CCl)C(=S)Cl < CC(=S)C(C)(Cl)Cl < C[C@]1(Cl)S[C@@]1(C)Cl < CC1(C)SC1(Cl)Cl < CC(C)=C(Cl)SCl < CC(C)(Cl)[C]SCl
0.0, 0.1 ± 0.5, 2.4 ± 0.5, 3.9 ± 0.5, 5.9 ± 0.5, 6.4 ± 0.5, 25.6 ± 0.5

---

CC(=N)C(=O)C(N)N < CC(=N)C(N)(O)C=N < CC(=N)[C@@]1(O)N[C@H]1N
0.0, 3.0 ± 0.6, 17.6 ± 0.6

---

CN(O)COC=O < CN(CO)OC=O < OC1CN(O)CO1 < CN1COC(O)O1
0.0, 1.4 ± 0.5, 3.4 ± 0.5, 4.8 ± 0.5

---

CC(C)(C)C[SiH2]F < CC(C)(F)CC[SiH3] < CC(C)(CF)C[SiH3]
0.0, 46.6 ± 0.5, 52.4 ± 0.5

---

C=C1CO[C@@](F)(CN)[C@@H]1N < C=C(CO)C(=N)C(F)CN < C=C(CO)/C(N)=C(\F)CN < C[C@@]1(CO)C(=N)[C@@]1(F)CN
0.0, 11.8 ± 0.7, 18.9 ± 0.7, 37.2 ± 0.7

---

C/C(C=O)=C/N < C/C(C=N)=C/O < CC(C=N)C=O < C[C@@H]1C=N[C@@H]1O
0.0, 5.1 ± 0.4, 10.5 ± 0.4, 26.0 ± 0.4

---

C=CC1=NS[SiH2]C1(N)NN < C=C[C@@]12NS[SiH2][C@]1(N)N2N < C/C=C1\N=S=[SiH]C1(N)NN
0.0, 17.6 ± 0.7, 31.1 ± 2.1

---

CN/C(C)=N/C(C)CN < C/N=C(\C)NC(C)CN < CN[C@@]1(C)NC[C@H](C)N1
0.0, 0.5 ± 0.6, 1.2 ± 0.6

---

C=C=C[C@@]1(CCl)S[C@]1(C)CC < C=C(C#CCCl)C(C)(S)CC < C=C=C=C(CCl)C(C)(S)CC < CCC1(C)SC(C)=C=C1CCl
0.0, 4.9 ± 0.8, 13.0 ± 0.8, 21.0 ± 2.1